Calculated relative energies of isomers, kcal/mol (gas phase, electronic energies; best shapes found; ±0.6 kcal/mol)

isomer,energy
O=CNC/C=C(\O)Br,0
O=C(Br)C1CNCO1,6
C=COCNC(=O)Br,7
C=NCC(O)C(=O)Br,14
O/C(Br)=C1\CNCO1,24
BrC1=COCNCO1,28
C=NCO/C=C(\O)Br,44
[O-]/C(Br)=C1/C[NH2+]CO1,50

isomer,energy
CCC1(C)C=C(C)CCC1,0
C=CC(C)(C=C(C)C)CC,24
C=C(C)[C@H]1[C@@H](C)[C@]1(C)CC,27

isomer,energy
CCCN(C)C=S,0
CN1CCCSC1,4
CN1CCCC1S,4
CCC/N=C/SC,7
CCCS/C=N/C,7
CCCN1CC1S,28

isomer,energy
COC(=N)C(O)(O)F,0
CC(O)(F)C(=O)NO,20
CO/C(NO)=C(\O)F,65